Computed reactions and barriers (gas phase, no zero-point energy; products apart; closed-shell steps only; ±0.6 kcal/mol)

CC[C@:1]([C@@](C)(C#N)OC)([CH3:2])[Cl:3] → CC[C:1](C(C)(C#N)OC)=[CH2:2].[ClH:3] (loss of hydrogen chloride): broken C1–Cl3, C2–H4; formed Cl3–H4; activation energy 55 kcal/mol, reaction energy 19 kcal/mol

CC[C@](C)(Cl)[C@@:1](C)(C#[N:2])[O:3][CH3:4] → CCC(C)(Cl)[C:1](C)=C=[NH:2].[O:3]=[CH2:4] (loss of formaldehyde): broken C1–O3, C4–H5; formed N2–H5; activation energy 62 kcal/mol, reaction energy 32 kcal/mol

CC[C@](C)(Cl)[C@:1](C#N)([CH3:2])[O:3]C → CCC(C)(Cl)[C:1](C#N)=[CH2:2].C[OH:3] (loss of methanol): broken C1–O3, C2–H4; formed O3–H4; activation energy 69 kcal/mol, reaction energy 15 kcal/mol

CC[C@@:1](Cl)([CH3:2])[C@@:3](C)(C#[N:4])OC → CC[C:1](Cl)=[CH2:2].CO[C:3](C)=C=[NH:4] (fragmentation): broken C1–C3, C2–H5; formed N4–H5; activation energy 74 kcal/mol, reaction energy 53 kcal/mol

CO[C@:3](C)(C#[N:4])[C@@:2](C)(Cl)[CH2:1]C → C/[CH:1]=[C:2](\C)Cl.CO[C:3](C)=C=[NH:4] (fragmentation): broken C1–H5, C2–C3; formed N4–H5; activation energy 76 kcal/mol, reaction energy 52 kcal/mol

CC[C@](C)(Cl)[C@](C)(O[CH3:3])[C:1]#[N:2] → CC[C@](C)(Cl)[C@]1(C)O[CH2:3][C:1]1=[NH:2] (rearrangement): broken C3–H4; formed C1–C3, N2–H4; activation energy 99 kcal/mol, reaction energy 12 kcal/mol

* * *

CO[C@H:2](C#[CH:1])[C@H:3](C)[OH:4] → CO[CH:2]=C=[CH2:1].C[CH:3]=[O:4] (loss of acetaldehyde): broken C2–C3, O4–H5; formed C1–H5; activation energy 48 kcal/mol, reaction energy 14 kcal/mol

C[C@H](O)[C@@H:2](C#[CH:1])[O:3][CH3:4] → CC(O)[CH:2]=C=[CH2:1].[O:3]=[CH2:4] (loss of formaldehyde): broken C2–O3, C4–H5; formed C1–H5; activation energy 52 kcal/mol, reaction energy 10 kcal/mol

C[C@H](O)[C@@H:2](C#[CH:1])[O:3]C → CC(O)[CH:2]=C=[CH:1][O:3]C ([1,3] shift of a group): broken C2–O3; formed C1–O3; activation energy 69 kcal/mol, reaction energy -1 kcal/mol

C#C[C@@H:1](OC)[C@H:2](C)[OH:3] → C#C/[C:1](OC)=[CH:2]/C.[OH2:3] (loss of water): broken C1–H4, C2–O3; formed O3–H4; activation energy 71 kcal/mol, reaction energy 11 kcal/mol

CO[C@@H]([C@H](C)[OH:3])[C:2]#[CH:1] → CO[C@H]1[C@H](C)[O:3][CH:1]=[CH:2]1 (rearrangement): broken O3–H4; formed C1–O3, C2–H4; activation energy 80 kcal/mol, reaction energy -25 kcal/mol

* * *

C/C([NH2:1])=[C:2](/C[OH:3])C(=N)CO → CC(=[NH:1])[CH:2](C[OH:3])C(=N)CO (rearrangement): broken N1–H4, O3–H5; formed C2–H5, O3–H4; activation energy 56 kcal/mol, reaction energy -2 kcal/mol

* * *

CC1=C(C(=O)F)[CH2:1][O:2]1 → CC(C(C(=O)F)=[CH2:1])=[O:2] (ring opening): broken C1–O2; activation energy 27 kcal/mol, reaction energy -18 kcal/mol

CC1=C(C(F)=[O:1])[CH2:2][O:3]1 → CC(C1=C(F)[O:1][CH2:2]1)=[O:3] ([1,5] shift of a group): broken C2–O3; formed O1–C2; activation energy 43 kcal/mol, reaction energy 16 kcal/mol

CC1=C([C:1](=O)[F:2])[CH2:3][O:4]1 → CC(C(=[C:1]=O)[CH2:3][F:2])=[O:4] (rearrangement): broken C1–F2, C3–O4; formed F2–C3; activation energy 45 kcal/mol, reaction energy -5 kcal/mol

FC(C1=C([CH3:1])OC1)=[O:2] → F/C(=C1\COC1=[CH2:1])[OH:2] ([1,5] hydrogen shift): broken C1–H3; formed O2–H3; activation energy 45 kcal/mol, reaction energy 28 kcal/mol

O=[C:2](C1=C([CH3:1])OC1)[F:3] → O=[C:2]=C1COC1=[CH2:1].[FH:3] (loss of hydrogen fluoride): broken C1–H4, C2–F3; formed F3–H4; activation energy 56 kcal/mol, reaction energy 38 kcal/mol